Calculated reactions, lowest barriers found (electronic energies, gas phase; reactants and products apart; from a machine-learned potential)

reaction, barrier, reaction energy (kJ/mol)
C=COC.FCCc1ccccc1>>CO[C@H]1C[C@@]2(CCF)C=C[C@@H]1C=C2,166 ± 4,23 ± 4
C=COC.FCCc1ccccc1>>C=C(OC)[C@@H]1C=C[C@@H](CCF)C=C1,284 ± 4,45 ± 4
CON1OC=C1C>>CO/N=C(\C)C=O,21 ± 2,-261 ± 2
CCC(=O)OC(C)=O.c1c[nH]cn1>>CCC(=O)O[C@](C)(O)[C@H]1C=NC=N1,188 ± 4,21 ± 4
CCC(=O)OC(C)=O.c1c[nH]cn1>>C=C(OC(=O)CC)OC1CN=CN1,192 ± 4,83 ± 4
NC(=O)CF.S>>NC(O)(S)CF,140 ± 2,27 ± 2
NC(=O)CF.S>>N.O=C(S)CF,161 ± 2,40 ± 2
NC(=O)CF.S>>F.NC(=O)CS,271 ± 2,-38 ± 2